Calculated relative energies of isomers, kcal/mol (gas phase, no zero-point energy; best shapes found)

C1=C2CNCC2C1 < C=C1C=C1CNC < CNCC1=CC=C1 < CNCC1=C2CC12
0.0, 30.2 ± 0.5, 40.2 ± 0.5, 50.4 ± 0.5

---

C=CC(=O)/C=C\C=O < c1coc(C2CO2)c1 < C1=CC2=CCC(O1)O2 < C1=CC2OCC=C1O2 < C1=C2O[C@@H]3OC[C@H]2[C@H]13
0.0, 5.5 ± 0.3, 35.0 ± 0.4, 42.8 ± 0.3, 92.5 ± 2.0

---

C[SiH]1CCCS1 < CC1C[SiH2]CS1 < C1C[SiH2]CSC1 < C=CC[SiH2]CS < CCCSC=[SiH2]
0.0, 25.8 ± 0.4, 26.1 ± 0.4, 44.8 ± 0.4, 70.2 ± 0.4

---

N=CC1=C(F)C(=O)O1 < O=C=CNC(F)=C=O < O=C1OC2=CNC12F < O=C1O[C@@]23CN2[C@]13F
0.0, 12.1 ± 0.6, 38.0 ± 0.6, 42.1 ± 0.6

---

C=C1CC(C)NP1N < C=C(C)P(N)/N=C/C < C=CNP(N)C(=C)C < C/C=N/P1NC1(C)C
0.0, 13.3 ± 0.6, 14.3 ± 0.6, 23.7 ± 0.6

---

CC(=O)CN/C=C\F < C=C1CN[C@@H]1[C@@H](O)F < C[C@@]12CN[C@@H]1[C@H](F)O2
0.0, 10.4 ± 0.6, 18.4 ± 0.6

---

NC(Cl)(CO)C(=O)O < NC(O)(CO)C(=O)Cl < N[C@@]1(O)CO[C@@]1(O)Cl < N[C@@]1(CO)O[C@]1(O)Cl
0.0, 10.7 ± 0.6, 27.6 ± 0.6, 34.4 ± 0.6

---

N/N=C(\F)P < NNC(F)=P < NN(P)[C]F
0.0, 8.1 ± 0.4, 31.9 ± 0.4

---

FC1(S)CCCC1 < F[C@@H]1CCC[C@@H]1S < CCCCC(F)=S
0.0, 2.2 ± 0.5, 9.2 ± 0.5

---

CC1=C(F)N=COC1F < C=C(C(=O)F)/C(F)=N\C < C=C1C(F)=NCOC1F < C=NC(F)C(=C)C(=O)F < C=NC(F)(F)C(=C)C=O
0.0, 4.7 ± 0.6, 6.3 ± 0.6, 8.2 ± 0.6, 17.2 ± 0.6